Lowest calculated barriers found (gas phase, electronic energies; relative to separate molecules; products apart, ions in contact; closed-shell steps only)

# CC(OCO)C(C)(C)C
1. C=O.CC(O)C(C)(C)C; activation energy 2.02 ± 0.02 eV   ΔE = +0.74 ± 0.02 eV
2. C=CC(C)(C)C.OCO; activation energy 2.99 ± 0.02 eV   ΔE = +0.76 ± 0.02 eV
3. CC(=O)C(C)(C)C.CO; activation energy 3.43 ± 0.02 eV   ΔE = +0.37 ± 0.02 eV
4. CCC(C)(C)C.O=CO; activation energy 3.91 ± 0.09 eV   ΔE = -0.39 ± 0.02 eV
5. C=C(C)C.CCOCO; activation energy 4.95 ± 0.02 eV   ΔE = +1.05 ± 0.02 eV

---

# CCCCC1=NCC1[SiH3]
1. C=N/C(=C\[SiH3])CCCC; activation energy 1.45 ± 0.03 eV   ΔE = -0.07 ± 0.03 eV
2. C=C[SiH3].CCCCC#N; activation energy 3.12 ± 0.03 eV   ΔE = -0.04 ± 0.03 eV

---

# C=C1C=NC(N)OC1=O
1. C=C(/C=N\C=N)C(=O)O; activation energy 1.29 ± 0.03 eV   ΔE = +0.42 ± 0.03 eV
2. C=C=C/N=C/N.O=C=O; activation energy 1.68 ± 0.03 eV   ΔE = +0.53 ± 0.03 eV
3. C=C(C=O)/C=N\C(N)=O; activation energy 2.62 ± 0.03 eV   ΔE = +0.19 ± 0.03 eV
4. C=C(C=N)C(=O)OC=N; activation energy 2.68 ± 0.03 eV   ΔE = +0.55 ± 0.03 eV
5. Cc1cnc(N)oc1=O; activation energy 2.81 ± 0.03 eV   ΔE = -1.12 ± 0.03 eV
6. NCc1cncoc1=O; activation energy 2.89 ± 0.03 eV   ΔE = -0.33 ± 0.03 eV
7. C=C1C=N[C@H]2N[C@]1(O)O2; activation energy 3.04 ± 0.03 eV   ΔE = +1.20 ± 0.03 eV
8. O=C1O[C@H]2NC[C@@]13CN23; activation energy 4.92 ± 0.09 eV   ΔE = +2.75 ± 0.03 eV

---

# NCC1C=CNC=C1
1. C1=CCNC=C1.C=N; activation energy 2.56 ± 0.02 eV   ΔE = +1.23 ± 0.02 eV
2. C=C1C=CNC=C1.N; activation energy 3.05 ± 0.02 eV   ΔE = +0.14 ± 0.02 eV
3. NC[C@H]1[C@H]2C=NC[C@H]21; activation energy 3.20 ± 0.02 eV   ΔE = +0.56 ± 0.02 eV
4. C1=CNC=CC1.C=N; activation energy 4.32 ± 0.03 eV   ΔE = +1.09 ± 0.02 eV

---

# N#CC/N=C(\[O-])O
1. C=NC(=O)O.[C-]#N; activation energy 1.34 ± 0.02 eV   ΔE = +1.31 ± 0.02 eV
2. N#CCO.N#C[O-]; activation energy 3.92 ± 0.02 eV   ΔE = +0.02 ± 0.02 eV

---

# CSN1C(=O)NCC1C
1. C=S.CC1CNC(O)=N1; activation energy 2.02 ± 0.03 eV   ΔE = +1.49 ± 0.03 eV
2. CSN1C(O)=NCC1C; activation energy 2.42 ± 0.03 eV   ΔE = +0.72 ± 0.03 eV
3. CSNC(C)CN=C=O; activation energy 3.62 ± 0.03 eV   ΔE = +0.74 ± 0.03 eV
4. C=CCN/C(O)=N/SC; activation energy 3.66 ± 0.03 eV   ΔE = +1.29 ± 0.03 eV
5. CSN(C=O)C(C)C=N; activation energy 4.54 ± 0.03 eV   ΔE = +1.16 ± 0.03 eV
6. C=NC(=O)N(CC)SC; activation energy 5.13 ± 0.03 eV   ΔE = +1.10 ± 0.03 eV

---

# CC12CC(O)ON(O1)O2
1. CC(O)(CC=O)ON=O; activation energy 0.77 ± 0.03 eV   ΔE = -1.90 ± 0.03 eV
2. CC(=O)CC(O)ON=O; activation energy 1.20 ± 0.03 eV   ΔE = -2.22 ± 0.03 eV
3. CC1(CC=O)ON(O)O1; activation energy 2.04 ± 0.03 eV   ΔE = +0.21 ± 0.03 eV
4. CC12C=CON(O1)O2.O; activation energy 2.94 ± 0.03 eV   ΔE = +1.00 ± 0.03 eV

---

# CCC(=N)OCCC(C)N
1. CC(N)CCO.CCC#N; activation energy 2.91 ± 0.03 eV   ΔE = +0.47 ± 0.03 eV
2. C/C=C(/N)OCCC(C)N; activation energy 3.16 ± 0.03 eV   ΔE = +0.59 ± 0.03 eV
3. C=CCCOC(=N)CC.N; activation energy 3.37 ± 0.03 eV   ΔE = +0.74 ± 0.03 eV
4. CC(N)CCO.CC=C=N; activation energy 3.66 ± 0.03 eV   ΔE = +1.66 ± 0.03 eV
5. C.CCC(=N)OCCC=N; activation energy 3.76 ± 0.09 eV   ΔE = +0.76 ± 0.03 eV
6. CCC(=N)CC(N)CCO; activation energy 4.14 ± 0.03 eV   ΔE = +0.30 ± 0.03 eV
7. CC=N.CCOC(=N)CC; activation energy 4.53 ± 0.03 eV   ΔE = +0.75 ± 0.03 eV

---

# CC#COCl.O[C@]12CC[C@H]1C2
1. CC(=C=O)C1C=C(O)CC1.Cl; activation energy 0.37 ± 0.09 eV   ΔE = -4.99 ± 0.03 eV
2. C[C@@H](C(=O)Cl)[C@@]12CC[C@]1(O)C2; activation energy 0.81 ± 0.09 eV   ΔE = -5.00 ± 0.03 eV

---

# CCCC(=S)S.O/C=C(/F)S
1. CCCC(S)(S)C(O)C(F)=S; activation energy 0.57 ± 0.03 eV   ΔE = -0.82 ± 0.03 eV
2. CCC[C@H](S)S[C@@H](O)C(F)=S; activation energy 0.78 ± 0.03 eV   ΔE = -0.90 ± 0.03 eV
3. CCCC(=S)S[C@H](O)[C@H](F)S; activation energy 0.87 ± 0.03 eV   ΔE = -1.16 ± 0.03 eV
4. CCC[C@H](S)S[C@](F)(S)C=O; activation energy 1.22 ± 0.03 eV   ΔE = -0.74 ± 0.03 eV
5. CCCC(=S)SC(F)(S)CO; activation energy 1.32 ± 0.04 eV   ΔE = -0.79 ± 0.03 eV
6. CC/C=C(\S)S[C@H](O)[C@H](F)S; activation energy 1.35 ± 0.03 eV   ΔE = -0.71 ± 0.03 eV
7. CCCC(S)(S)S/C(F)=C\O; activation energy 1.44 ± 0.03 eV   ΔE = -0.49 ± 0.03 eV
8. CCCC(S)SS/C(F)=C\O; activation energy 2.38 ± 0.04 eV   ΔE = -0.75 ± 0.03 eV

---

# CC=C=C(C)CF
1. C=C(C)C#CC.F; activation energy 2.83 ± 0.02 eV   ΔE = +0.34 ± 0.02 eV
2. C=C(/C=C/C)CF; activation energy 3.07 ± 0.02 eV   ΔE = -0.56 ± 0.02 eV
3. CC#CC(C)CF; activation energy 3.37 ± 0.02 eV   ΔE = -0.07 ± 0.02 eV

---

# C=CCCCC/C(C)=C/C
1. C=C(C)CC.C=CCC=C; activation energy 2.60 ± 0.02 eV   ΔE = +1.04 ± 0.02 eV